Easiest reactions found, calculated (gas phase, electronic energies; relative to the pair in contact; products in contact; closed-shell steps only; from a machine-learned potential)

reactant: C=Cc1ccc[nH]1.C=[N+]([O-])[O-]
product: [O-]N([O-])CC/C=C1/C=CC=[NH+]1
barrier: 91 ± 3 kJ/mol
reaction energy: 83 ± 9 kJ/mol

reactant: C=Cc1ccc[nH]1.C=[N+]([O-])[O-]
product: ON1CC(c2ccc[n-]2)CO1
barrier: 127 ± 3 kJ/mol
reaction energy: -27 ± 3 kJ/mol

reactant: C=Cc1ccc[nH]1.C=[N+]([O-])[O-]
product: C=CC1=[NH+]C(CN([O-])[O-])C=C1
barrier: 179 ± 9 kJ/mol
reaction energy: 125 ± 9 kJ/mol

reactant: C=Cc1ccc[nH]1.C=[N+]([O-])[O-]
product: C=CC1=[NH+]C=CC1CN([O-])[O-]
barrier: 193 ± 3 kJ/mol
reaction energy: 188 ± 3 kJ/mol


reactant: N#C/C=C\[O-].OO
product: [O-]O.c1cnoc1
barrier: 253 ± 2 kJ/mol
reaction energy: 248 ± 2 kJ/mol